Calculated reactions, lowest barriers found (gas phase, no zero-point energy; reactants and products apart; ±2 kJ/mol)

CC(C)CC(=O)O.[SiH4]
- CC(C)CC(O)O[SiH3]: energy change -97 kJ/mol, Ea = 172 kJ/mol  (addition)
- CC(C)CC(=O)O[SiH3].[H][H]: energy change -63 kJ/mol, Ea = 199 kJ/mol
- CC(C)CC=O.O[SiH3]: energy change -51 kJ/mol, Ea = 199 kJ/mol
- CC(C)CC(=O)[SiH3].O: energy change 52 kJ/mol, Ea = 310 kJ/mol
- CC(C)C([SiH3])C(=O)O.[H][H]: energy change 27 kJ/mol, Ea = 330 kJ/mol